Calculated relative energies of isomers, kJ/mol (electronic energies, gas phase; best shapes found)

[BH3-][S+](C)C(=O)CCC(C)=O  0
[BH3-][S+](C)C1=CCC(C)(O)O1  47 ± 3
[BH3-][S+](C)/C(O)=C/CC(C)=O  54 ± 3

CC(=S)C(N)C=N  0
C/C(=C/C=N)SN  18 ± 2
C=C(/C=C/N)SN  29 ± 2
CC(=S)/C=C\NN  43 ± 2
CC1(CC=N)NS1  51 ± 2
C[C-](/C=C\N)[S+]=N  63 ± 2
CC(CC=N)=S=N  105 ± 2

C=C(CC#N)C(=P)/C=C(\C)N  0
C=C1N=[PH]=C(/C=C(\C)N)C1=C  111 ± 9
C=C=NPC(=C=C)CC(C)=N  133 ± 3
C=C=NPC(=C=C)/C=C(\C)N  136 ± 3
C=C=NPC1=C(C)C1C(C)=N  183 ± 3

C=C(Cl)[C@@H](S)[C@H](C)C=O  0
C[C@@]1(Cl)O[C@H]2C[C@H]2[C@@H]1S  12 ± 3
C[C@]1(Cl)O[C@H]2C[C@H]2[C@@H]1S  31 ± 3
S[C@H]1[C@@H]2C[C@@H]2OC[C@H]1Cl  38 ± 3
C=C(Cl)[C@@H](S)[C@@H]1C[C@@H]1O  74 ± 3